Calculated reactions, lowest barriers found (gas phase, no zero-point energy; reactants and products apart)

reactant: C=CC(=N)CS.O=CC(Cl)CS
product: CC(O/C=C(\Cl)CS)C(=N)CS
reaction energy: -35 ± 4 kJ/mol
barrier: 146 ± 4 kJ/mol

reactant: C=CC(=N)CS.O=CC(Cl)CS
product: N/C(=C\C[C@H](S)[C@@H](Cl)C=O)CS
reaction energy: -92 ± 4 kJ/mol
barrier: 172 ± 4 kJ/mol

reactant: C=CC(=N)CS.O=CC(Cl)CS
product: C[C@H](SC[C@H](Cl)C=O)C(=N)CS
reaction energy: -106 ± 4 kJ/mol
barrier: 174 ± 9 kJ/mol

* * *

reactant: C=CP(C)C(C)O
product: C/C=P\C.CC=O
reaction energy: 64 ± 2 kJ/mol
barrier: 167 ± 2 kJ/mol

reactant: C=CP(C)C(C)O
product: C/C=P/C.CC=O
reaction energy: 61 ± 2 kJ/mol
barrier: 167 ± 2 kJ/mol

reactant: C=CP(C)C(C)O
product: C/C=P/C.C=CO
reaction energy: 100 ± 2 kJ/mol
barrier: 227 ± 2 kJ/mol

reactant: C=CP(C)C(C)O
product: CC1OCCP1C
reaction energy: -47 ± 2 kJ/mol
barrier: 282 ± 2 kJ/mol

reactant: C=CP(C)C(C)O
product: C=CP(C)(O)=CC
reaction energy: 14 ± 2 kJ/mol
barrier: 284 ± 2 kJ/mol

reactant: C=CP(C)C(C)O
product: C[C@H]1O[C@@H](C)P1C
reaction energy: 16 ± 2 kJ/mol
barrier: 285 ± 2 kJ/mol

reactant: C=CP(C)C(C)O
product: C=CPC.CC=O
reaction energy: 73 ± 2 kJ/mol
barrier: 329 ± 2 kJ/mol

reactant: C=CP(C)C(C)O
product: C.C=CP(C)C=O
reaction energy: 55 ± 2 kJ/mol
barrier: 377 ± 9 kJ/mol

* * *

reactant: CC/C(=C\O)SC[SiH3]
product: C=[SiH2].CCC(=S)CO
reaction energy: 164 ± 2 kJ/mol
barrier: 224 ± 2 kJ/mol

reactant: CC/C(=C\O)SC[SiH3]
product: C.C=C(C=O)SC[SiH3]
reaction energy: 51 ± 2 kJ/mol
barrier: 278 ± 2 kJ/mol

* * *

reactant: CN(CC=O)OCN
product: C=NC.NCOC=O
reaction energy: -128 ± 2 kJ/mol
barrier: 216 ± 2 kJ/mol

reactant: CN(CC=O)OCN
product: C/N=C\C=O.NCO
reaction energy: -57 ± 2 kJ/mol
barrier: 230 ± 2 kJ/mol

reactant: CN(CC=O)OCN
product: C=CO.C=NOCN
reaction energy: 62 ± 2 kJ/mol
barrier: 242 ± 2 kJ/mol

reactant: CN(CC=O)OCN
product: C=NCC=O.NCO
reaction energy: -65 ± 2 kJ/mol
barrier: 259 ± 2 kJ/mol

reactant: CN(CC=O)OCN
product: CN(/C=C/O)OCN
reaction energy: 37 ± 2 kJ/mol
barrier: 309 ± 2 kJ/mol

* * *

reactant: N#CN(C=S)[C@H]1OCO[C@@H]1O
product: N#C/N=C/S[C@H]1OCO[C@@H]1O
reaction energy: 22 ± 3 kJ/mol
barrier: 192 ± 3 kJ/mol

reactant: N#CN(C=S)[C@H]1OCO[C@@H]1O
product: N#CN(C=S)C(C=O)OCO
reaction energy: 39 ± 3 kJ/mol
barrier: 203 ± 3 kJ/mol

reactant: N#CN(C=S)[C@H]1OCO[C@@H]1O
product: N#C/N=C/SCOC(O)C=O
reaction energy: 48 ± 3 kJ/mol
barrier: 256 ± 3 kJ/mol

reactant: N#CN(C=S)[C@H]1OCO[C@@H]1O
product: N=C=NC=S.OC1=COCO1
reaction energy: 170 ± 3 kJ/mol
barrier: 284 ± 3 kJ/mol

reactant: N#CN(C=S)[C@H]1OCO[C@@H]1O
product: N#CN(C=S)C1=COCO1.O
reaction energy: 123 ± 3 kJ/mol
barrier: 315 ± 3 kJ/mol

reactant: N#CN(C=S)[C@H]1OCO[C@@H]1O
product: N=C1O[C@H]2OCO[C@@H]2N1C=S
reaction energy: 79 ± 3 kJ/mol
barrier: 336 ± 3 kJ/mol

reactant: N#CN(C=S)[C@H]1OCO[C@@H]1O
product: N#CN(C=S)COCOC=O
reaction energy: -7 ± 3 kJ/mol
barrier: 375 ± 3 kJ/mol

* * *

reactant: C=C(S[C@H](C)N)[C@@H](C)CS
product: C=C(S)C(C)CS.CC=N
reaction energy: 88 ± 3 kJ/mol
barrier: 173 ± 3 kJ/mol

reactant: C=C(S[C@H](C)N)[C@@H](C)CS
product: C=C(CC)SC(C)N.C=S
reaction energy: 122 ± 3 kJ/mol
barrier: 375 ± 3 kJ/mol